Isomers, calculated energies in kcal/mol (electronic energies, gas phase; best shapes found; machine-learned potential, ±0.6 kcal/mol)

C/C=C1\CCCC1(O)F  0.0
CC(O)C1=C(F)CCC1  8.7
C[C@@H]1O[C@]12CCC[C@@H]2F  18.9

OCCC[C-](Cl)Br  0.0
[O-]CCCC(Cl)Br  0.0
OC[CH-]CC(Cl)Br  25.5